[1,3] hydrogen shift, calculated (electronic energies, gas phase; closed-shell steps only)

(barrier, reaction energy; kcal/mol)
O=C1CC(F)C(=O)N1 | O=C1NC(O)=CC1F | 78.0 ± 0.6 | 23.6 ± 0.6
C/C([O-])=N/[N+](=O)O | CC(=O)N[N+](=O)[O-] | 33.4 ± 0.5 | -6.7 ± 0.5
O=C1CC(C(F)(F)F)C(=O)N1 | O=C1CC(C(F)(F)F)=C(O)N1 | 76.6 ± 0.8 | 19.0 ± 0.8
C=C(PO)C(C)C=N | C/C(=P/O)C(C)C=N | 49.9 ± 0.6 | -5.2 ± 0.6
CC1=NNC(C)(F)C1 | C=C1CC(C)(F)NN1 | 77.2 ± 0.6 | 17.7 ± 0.6
O=C1CC(C(=O)O)C(=O)N1 | O=C1CC(C(=O)O)=C(O)N1 | 73.4 ± 0.7 | 7.8 ± 0.7
O=C=C(O)SC1CCC(=O)C1 | O=C=C(O)SC1C=C(O)CC1 | 76.0 ± 0.8 | 10.9 ± 0.8
N#Cc1ccc(C2CC(=O)NC2=O)cc1 | N#Cc1ccc(C2CC(O)=NC2=O)cc1 | 54.0 ± 1.1 | 15.6 ± 1.1
C=C(C)C1CC(=O)NC1=O | C=C(C)C1C=C(O)NC1=O | 78.8 ± 0.7 | 24.0 ± 0.7
CC(=O)C1CC(=O)NC1=O | CC(=O)C1C=C(O)NC1=O | 81.4 ± 0.7 | 25.3 ± 0.7
CCC(=O)OC(=S)CN | CCC(=O)O/C(S)=C\N | 57.9 ± 0.6 | 0.0 ± 0.6
CSC1CC1(N)N | CS[C-]1CC1(N)[NH3+] | 68.1 ± 0.5 | 60.5 ± 0.5
O=C1CC(OC(F)(F)F)C(=O)N1 | O=C1CC(OC(F)(F)F)=C(O)N1 | 80.9 ± 0.8 | 23.2 ± 0.8
NC(=O)C(N)(CO)CBr | N=C(O)C(N)(CO)CBr | 48.3 ± 0.6 | 14.7 ± 0.6
CC(C)(C)C1CC(=O)NC1=O | CC(C)(C)C1=C(O)NC(=O)C1 | 82.5 ± 0.8 | 24.8 ± 0.8
CC(CCl)C/C=C(/O)CF | CC(CCl)CCC(=O)CF | 59.8 ± 0.7 | -10.4 ± 0.7
CCC(=O)N(C)CC | C/C=C(/O)N(C)CC | 65.7 ± 0.6 | 27.3 ± 0.6
C#CCC1CC(=O)NC1=O | C#CCC1C=C(O)NC1=O | 79.2 ± 0.7 | 24.7 ± 0.7
C=C(C)C1CC(=O)NC1=O | C=C(C)C1CC(=O)N=C1O | 54.5 ± 0.7 | 16.1 ± 0.7
O=C1CC(S)C(=O)N1 | O=C1CC(S)C(O)=N1 | 55.5 ± 0.6 | 16.8 ± 0.6
NC1CC(=O)NC1=O | NC1CC(=O)N=C1O | 55.4 ± 0.6 | 17.1 ± 0.6
NCC1CC(=O)NC1=O | NCC1CC(O)=NC1=O | 53.6 ± 0.6 | 15.8 ± 0.6
S=CCC1=CC1 | S/C=C/C1=CC1 | 54.2 ± 0.4 | -5.1 ± 0.4
O=C1CC(c2ccncc2)C(=O)N1 | O=C1N=C(O)CC1c1ccncc1 | 54.1 ± 0.9 | 15.7 ± 0.9
CCC/C(C)=C/C(N)=O | CCCC(C)=C=C(N)O | 69.6 ± 0.6 | 39.8 ± 0.6